Calculated reaction energies (gas phase, electronic energies; products apart; closed-shell steps only; from a machine-learned potential, ±0.6 kcal/mol)

NO[C@@]1(O)[C@@H]2C[C@@H]21

| product | reaction energy (kcal/mol) | kind |
|---|---|---|
| NO.O=C1[C@H]2C[C@@H]12 | 10.0 |  |


C=C(S)C(C=O)CC

| product | reaction energy (kcal/mol) | kind |
|---|---|---|
| CC[C@@H]1C(=S)C[C@H]1O | 7.6 |  |
| C=C=S.CC/C=C/O | 32.6 |  |
| C=C1S[C@@H](O)[C@@H]1CC | 2.1 |  |
| CCC(C=O)C(C)=S | -4.4 | [1,3] hydrogen shift |
| C=C(S)/C(=C/O)CC | 5.1 | [1,3] hydrogen shift |
| C=C=S.CCCC=O | 24.0 |  |


COCc1ncccn1

| product | reaction energy (kcal/mol) | kind |
|---|---|---|
| C=C1N=CC=CN1.C=O | 29.4 | loss of formaldehyde |
| CO/C=C1\N=CC=CN1 | 26.1 | [1,3] hydrogen shift |
| COC=C1N=CCC=N1 | 23.5 | [1,5] hydrogen shift |
| C.O=Cc1ncccn1 | 0.1 | loss of methane |


CC(=C=N)[C@@H]1C[C@H](C)S1

| product | reaction energy (kcal/mol) | kind |
|---|---|---|
| C/C(C#N)=C/CC(C)S | -24.9 |  |
| C/C(C#N)=C\CC(C)S | -24.0 |  |
| CC(=C=N)/C=C/C(C)S | 0.3 |  |
| C=CC.CC(=C=N)C=S | 19.8 | retro-[2+2] cycloaddition |
| C=CCC(S)C(C)=C=N | 6.2 |  |
| C[C@H]1C[C@@H]([C@]2(C)C=N2)S1 | 16.1 |  |
| C/C(C#N)=C\SC(C)C | -25.6 |  |


C/N=C1\CNCC1C

| product | reaction energy (kcal/mol) | kind |
|---|---|---|
| C=NC(=C)C(C)CN | 11.4 |  |


c1cc(C2CCC2)ncn1

| product | reaction energy (kcal/mol) | kind |
|---|---|---|
| C=C.C=Cc1ccncn1 | 21.6 | retro-[2+2] cycloaddition |
| C1=CN2C=N/C1=C/CCC2 | 52.4 | [1,5] shift of a group |